Computed reactions and their energies (electronic energies, gas phase; reactants and products apart; closed-shell steps only)

Start: C=C(S)CNC.N#CN=C1C=C1
1. CNCC1(S)CC2(C=C2)N=C=N1; energy change 13 ± 4 kJ/mol  ([4+2] cycloaddition)
2. CNCC(=S)CC(=N)N=C1C=C1; energy change -63 ± 4 kJ/mol  (addition)
3. CNCC1(S)CN=C=NC12C=C2; energy change 37 ± 4 kJ/mol  ([4+2] cycloaddition)

---

Start: BC.N#CCC=O
1. CBN=CCC=O; energy change -164 ± 2 kJ/mol  (addition)

---

Start: CC(=O)C=O.CP(C)C
1. CC(=O)C(=O)CP(C)C.[H][H]; energy change 21 ± 3 kJ/mol

---

Start: C=C/C=C\OC.c1ccoc1
1. CO[C@H]1C=CC[C@H]2C=CO[C@H]21; energy change -86 ± 2 kJ/mol  ([4+2] cycloaddition)
2. C=C/C=C\OCC1C=CCO1; energy change -22 ± 2 kJ/mol  (addition)
3. C/C=C/C(OC)c1ccoc1; energy change -88 ± 2 kJ/mol  (addition)
4. CO/C=C\CCc1ccco1; energy change -100 ± 2 kJ/mol  (addition)

---

Start: O=C(O)OCC1CCC1
1. O=C=O.OCC1CCC1; energy change 5 ± 2 kJ/mol  (loss of carbon dioxide)
2. C=C1CCC1.O=C(O)O; energy change 68 ± 2 kJ/mol
3. C=C.C=CCOC(=O)O; energy change 100 ± 2 kJ/mol  (retro-[2+2] cycloaddition)
4. OC1(O)OC[C@H]2CC[C@H]21; energy change 39 ± 2 kJ/mol

---

Start: N#CC(=O)OCN
1. C=N.N#CC(=O)O; energy change 89 ± 2 kJ/mol
2. C=O.N#CC(N)=O; energy change 68 ± 2 kJ/mol  (loss of formaldehyde)
3. N=C1NCOC1=O; energy change -28 ± 2 kJ/mol
4. N=C=C=O.NC=O; energy change 214 ± 2 kJ/mol

---

Start: CC1=C(S)C[C@H](C)[C@@]1(C)P
1. C[C@H]1CC(=S)[C@H](C)[C@]1(C)P; energy change 5 ± 3 kJ/mol
2. CC1=C(C)C(C)C=C1S.P; energy change 85 ± 3 kJ/mol
3. C.CC1=C(P)C(C)C=C1S; energy change 70 ± 3 kJ/mol  (loss of methane)

---

Start: COC1=NC[C@](C)(O)[C@H](N)S1
1. COC(=S)NCC(C)(O)C=N; energy change 17 ± 3 kJ/mol
2. CO/C(S)=N/CC(C)(O)C=N; energy change 63 ± 3 kJ/mol
3. C/C(O)=C/N.C=NC(=S)OC; energy change 154 ± 3 kJ/mol  (retro-[4+2] cycloaddition)
4. COC1=NC[C@@](C)([C@H](N)S)O1; energy change 6 ± 3 kJ/mol
5. COC1=NC=C(C)C(N)S1.O; energy change 56 ± 3 kJ/mol  (loss of water)
6. C=C1CN=C(OC)SC1N.O; energy change 78 ± 3 kJ/mol  (loss of water)
7. C=N[C@H](OC)S[C@@H](N)C(C)=O; energy change 108 ± 3 kJ/mol
8. C.COC1=NCC(=O)C(N)S1; energy change 57 ± 3 kJ/mol  (loss of methane)